Computed barriers and reaction energies (gas phase, electronic energies; products apart; machine-learned potential, ±3 kJ/mol)

CO[C@@H]1N[CH:1]=C[C@:2]1(C)[O:3][CH3:4] → COC1N[CH2:1]C=[C:2]1C.[O:3]=[CH2:4] (loss of formaldehyde): broken C2-O3, C4-H5; formed C1-H5; Ea = 210 kJ/mol; energy change 49 kJ/mol

CO[C@]1(C)[C@H:3]([O:2][CH3:1])[NH:4]C=[CH:5]1 → CO[C@](C)([CH:3]=[O:2])[C@H:5](C=[NH:4])[CH3:1] (rearrangement): broken C1-O2, C3-N4; formed C1-C5; Ea = 327 kJ/mol; energy change -21 kJ/mol

CO[C@@H]1NC=[CH:1][C@:2]1(C)[O:3]C → COC1NC=[C:1]=[C:2]1C.C[OH:3] (loss of methanol): broken C1-H4, C2-O3; formed O3-H4; Ea = 368 kJ/mol; energy change 287 kJ/mol

CO[C@H]1[C@@](C)(OC)[CH:3]=[CH:2][NH:1]1 → CO[C@@H]([C@@](C)(OC)[C:3]#[CH:2])[NH2:1] (rearrangement): broken N1-C2, C3-H4; formed N1-H4; Ea = 479 kJ/mol; energy change 119 kJ/mol